Computed reactions, easiest found (electronic energies, gas phase; reactants and products apart; closed-shell steps only; machine-learned potential)

# CCC1([SiH3])CC(C)=C1N=O
* C=C1CC([SiH3])(CC)/C1=N/O, ΔE -14 ± 2 kcal/mol; barrier 27 ± 2 kcal/mol  ([1,5] hydrogen shift)
* C=C(C)/C(N=O)=C(\[SiH3])CC, ΔE -4 ± 2 kcal/mol; barrier 33 ± 2 kcal/mol  (ring opening)
* CC[C@@]12C[C@@H](C)C1=NO[SiH2]2, ΔE -46 ± 2 kcal/mol; barrier 50 ± 2 kcal/mol
* C=CCC([SiH3])(C#[N+][O-])CC, ΔE -5 ± 2 kcal/mol; barrier 61 ± 2 kcal/mol

* * *

# C=CO/N=C/C.ONC(O)CF
* C/C=N/O[C@@H](C)ON[C@@H](O)CF, ΔE -27 ± 1 kcal/mol; barrier 42 ± 1 kcal/mol  (addition)
* C/C=N/O[C@@H](C)N(O)[C@@H](O)CF, ΔE -27 ± 1 kcal/mol; barrier 53 ± 1 kcal/mol  (addition)

* * *

# C=C=C1NCCC=C1C
* C=CC1=C(C)C=CCN1, ΔE -14 ± 1 kcal/mol; barrier 66 ± 1 kcal/mol  ([1,5] hydrogen shift)
* C=C=C=C(C)C=C.C=N, ΔE 48 ± 1 kcal/mol; barrier 70 ± 1 kcal/mol  (retro-[4+2] cycloaddition)
* C=C[C-]1[NH+]=CCC=C1C, ΔE 3 ± 1 kcal/mol; barrier 76 ± 1 kcal/mol  ([1,4] hydrogen shift)
* C=C1C2=NCCCC12C, ΔE 29 ± 1 kcal/mol; barrier 78 ± 1 kcal/mol
* C=C=C(N=C)C(C)C=C, ΔE 25 ± 1 kcal/mol; barrier 83 ± 1 kcal/mol